Computed reactions, easiest found (gas phase, no zero-point energy; reactants and products apart; ±0.6 kcal/mol)

reaction, barrier, reaction energy (kcal/mol)
CC(Cl)CN.FC1=CNO1>>C[C@@H](Cl)CN[C@@]1(F)CNO1  36.4  -38.5
C=C=C(CC)C(=O)CBr>>C=C1OC(CBr)=C1CC  43.1  14.4
C=C=C(CC)C(=O)CBr>>C#C/C(CC)=C(\O)CBr  49.5  8.5
C=C=C(CC)C(=O)CBr>>CC#CCC.O=C=CBr  70.7  35.6
C=C=C(CC)C(=O)CBr>>C#C/C(CC)=C(/O)CBr  88.3  9.1